Calculated reactions, lowest barriers found (gas phase, no zero-point energy; products apart; machine-learned potential)

Reactions of CC=C=C=CS[SiH2]CN
- C#C/C(=C\C)[NH2+]C[SiH2][S-]: energy change +1.0 ± 0.6 kcal/mol, activation energy 27.0 ± 0.6 kcal/mol
- C#C/C=C\C.NC[SiH]=S: energy change +7.4 ± 0.6 kcal/mol, activation energy 32.7 ± 0.7 kcal/mol
- CC=C=C(C=S)[SiH2]CN: energy change +0.3 ± 0.6 kcal/mol, activation energy 35.0 ± 0.6 kcal/mol

---

Reactions of C=C(C#N)C(Br)=C(C)C
- CC1(C)CC(C#N)=C1Br: energy change +1.9 ± 0.6 kcal/mol, activation energy 39.8 ± 0.6 kcal/mol
- CC(C)=C=C(C#N)CBr: energy change +10.1 ± 0.6 kcal/mol, activation energy 55.1 ± 0.6 kcal/mol
- C=C(C)/C(Br)=C(/C)C#N: energy change -2.5 ± 0.6 kcal/mol, activation energy 66.6 ± 2.1 kcal/mol
- C=C(C)[C@]1(Br)C[C@H]1C#N: energy change +8.2 ± 0.6 kcal/mol, activation energy 71.1 ± 2.1 kcal/mol
- C=C(C#N)[C@]1(Br)C[C@H]1C: energy change +8.7 ± 0.6 kcal/mol, activation energy 74.6 ± 2.1 kcal/mol